Isomers, calculated energies in kcal/mol (gas phase, electronic energies; best shapes found; from a machine-learned potential, ±0.7 kcal/mol)

CC1=N[C@@H]2[C@H](C1)NC[C@]2(C)N  0
CC(C)=NC1=CNCC1(C)N  17
C=C(C)/N=C1\CNCC1(C)N  22
C[C@@]1(N)CNC[C@H]1N=C1CC1  49

---

CC1=CC[C@@H](C)[C@@H]1Br  0
C[C@@H]1[C@H]2C[C@H](C2)[C@@H]1Br  16
C[C@@H]1[C@H]2C[C@@]2(C)[C@H]1Br  28
C/C(=C/Br)[C@@H]1C[C@H]1C  29